Calculated relative energies of isomers, kcal/mol (gas phase, electronic energies; best shapes found; machine-learned potential, ±0.6 kcal/mol)

C/C(=C\C=O)C(F)F < FC(F)C1C=COC1 < O=C[C@H]1C[C@H]1C(F)F
0, 1, 6